Loss of ethanol, calculated (gas phase, no zero-point energy; closed-shell steps only; ±0.6 kcal/mol)

barrier in kcal/mol
C=NCCCOCC → C=CCN=C.CCO: 72.9
CCCC(C)(Cl)OCC → CC/C=C(\C)Cl.CCO: 76.8
CCCC(C)(Cl)OCC → CC/C=C(/C)Cl.CCO: 76.9
CCOC(=N)F → CCO.N#CF: 77.5